Calculated reactions and barriers (electronic energies, gas phase; reactants and products apart; closed-shell steps only)

CCC[CH:1]([SiH2]C=O)[S:2][CH2:3]C → CCC[CH2:1][SiH2]C=O.C[CH:3]=[S:2] (fragmentation): broken C1–S2, C3–H4; formed C1–H4; reaction energy 20.9 ± 0.7 kcal/mol, activation energy 70.8 ± 2.2 kcal/mol

CCCC([SiH2]C=O)[S:1][CH2:2][CH3:3] → CCCC([SiH2]C=O)[SH:1].[CH2:2]=[CH2:3] (loss of ethylene): broken S1–C2, C3–H4; formed S1–H4; reaction energy 24.7 ± 0.7 kcal/mol, activation energy 72.3 ± 0.8 kcal/mol

CCSC(C[CH2:1]C)[SiH2][CH:2]=[O:3] → CCS[C@H]1C[C@@H:1](C)[C@H:2]([OH:3])[SiH2]1 (rearrangement): broken C1–H4; formed C1–C2, O3–H4; reaction energy -11.4 ± 0.7 kcal/mol, activation energy 79.4 ± 0.8 kcal/mol


C[C:1](CN)=[S:2].S=NCCS[CH3:3] → C[C:1](CN)([SH:2])[CH2:3]SCCN=S (addition): broken C3–H4; formed C1–C3, S2–H4; reaction energy -22.3 ± 2.1 kcal/mol, activation energy 53.7 ± 2.1 kcal/mol